Calculated barriers for different R in [R]C(O)COC(F)(F)F (loss of water) (electronic energies, gas phase; products apart; closed-shell steps only; lowest routes found; from a machine-learned potential, ±1.1 kcal/mol)

R = 4-methylphenyl: Cc1ccc(C(O)COC(F)(F)F)cc1 → Cc1ccc(/C=C/OC(F)(F)F)cc1.O

| R | barrier relative to R = H (kcal/mol) | reaction energy (kcal/mol) |
|---|---|---|
| 4-methylphenyl | 0.1 | 12.8 |
| 4-aminophenyl | -1.2 | 11.7 |
| phenoxy | 6.1 | 23.0 |
| methylthio | -3.0 | 14.3 |
| H | 0.0 | 13.4 |
(R = H: 73.6 kcal/mol)